Computed activation energies (electronic energies, gas phase; closed-shell steps only; from a machine-learned potential)

{"reactant": "C#CC(=C)[C@]1(C#C)OC[C@H]1C", "reactions_kj_mol": [{"product": "C#CC(=C)C(=C=C)OCC=C", "barrier": 202, "error": 2}, {"product": "C#CC(=C)/C(C#C)=C/C.C=O", "barrier": 208, "error": 9, "type": "retro-[2+2] cycloaddition"}, {"product": "C#C[C@@]12OC[C@]1(C)C(=C)C2=C", "barrier": 273, "error": 9}, {"product": "C#CC(=C)/C(C#C)=C(\\C)CO", "barrier": 381, "error": 2}]}

{"reactant": "C=C1SNB[C@H]2C[C@@H]12", "reactions_kj_mol": [{"product": "B1NSC2=CCC1C2", "barrier": 270, "error": 9, "type": "[1,3] shift of a group"}, {"product": "C=C1CBNSC1=C", "barrier": 284, "error": 9}, {"product": "C=C(S)[C@@H]1C[C@@H]1B=N", "barrier": 308, "error": 9}, {"product": "BNSC(=C)C1C=C1", "barrier": 319, "error": 2}, {"product": "C=C1SB(N)[C@H]2C[C@@H]12", "barrier": 365, "error": 2}]}

{"reactant": "C/C(=C\\N)[C@H]1C[C@H]1/N=C\\O", "reactions_kj_mol": [{"product": "C/C(=C\\N)C(C)/C=N/C=O", "barrier": 127, "error": 3}, {"product": "C/C(=C\\N)CC/C=N/C=O", "barrier": 138, "error": 3}, {"product": "C=C(C/C(C)=C/N)/N=C\\O", "barrier": 245, "error": 4}]}

{"reactant": "CNOCC=O", "reactions_kj_mol": [{"product": "CN1OCC1O", "barrier": 194, "error": 2}, {"product": "CNO/C=C\\O", "barrier": 199, "error": 2}, {"product": "C=O.CN.[C-]#[O+]", "barrier": 220, "error": 2}, {"product": "C=N.O=CCO", "barrier": 241, "error": 2}, {"product": "CNO/C=C/O", "barrier": 298, "error": 2, "type": "[1,3] hydrogen shift"}]}

{"reactant": "C/C=C(/SC)C(C)(C)C", "reactions_kj_mol": [{"product": "CCC1(SC)CC1(C)C", "barrier": 306, "error": 9}, {"product": "CC(C)C(=S)C(C)(C)C", "barrier": 319, "error": 9, "type": "[1,3] shift of a group"}, {"product": "CC#CC(C)(C)C.CS", "barrier": 326, "error": 3, "type": "loss of methanethiol"}, {"product": "C.C=CC(SC)=C(C)C", "barrier": 335, "error": 3, "type": "loss of methane"}, {"product": "[CH2-]/[S+]=C(\\CC)C(C)(C)C", "barrier": 335, "error": 9, "type": "[1,4] hydrogen shift"}]}

{"reactant": "CC(C)(O)C1(C)CCB(S)C1", "reactions_kj_mol": [{"product": "C=CC(C)(CBS)C(C)(C)O", "barrier": 235, "error": 3}, {"product": "C=C(C)C1(C)CCB(S)C1.O", "barrier": 277, "error": 3, "type": "loss of water"}, {"product": "C.CC(=O)C1(C)CCB(S)C1", "barrier": 362, "error": 3, "type": "loss of methane"}, {"product": "CC(C)O.CC1=CB(S)CC1", "barrier": 366, "error": 3}]}